Calculated relative energies of isomers, kcal/mol (electronic energies, gas phase; best shapes found; from a machine-learned potential, ±0.6 kcal/mol)

| isomer | energy |
|---|---|
| C=C=C/C=C\Br | 0.0 |
| C#C/C=C\CBr | 0.6 |
| C=C=C/C=C/Br | 0.8 |
| C=CC=C=CBr | 2.0 |

| isomer | energy |
|---|---|
| C/N=C1\CCC(F)=C1C | 0.0 |
| CNC1=C(C)C(F)=CC1 | 8.3 |
| C/C=C(/F)C(C)=C=NC | 30.8 |
| C/N=C1\C[C@H]2[C@@H](F)[C@@]12C | 35.6 |

| isomer | energy |
|---|---|
| NC/C=C/CBr | 0.0 |
| BrCCC1CN1 | 9.1 |
| [NH3+]C/[C-]=C/CBr | 66.9 |

| isomer | energy |
|---|---|
| C=C(C=N)C(O)C#CC(C)=O | 0.0 |
| C=C1[C@H](N)O[C@H]1C#CC(C)=O | 13.4 |
| C[C@H]1C#C[C@@H]2OC(N)=C2CO1 | 42.3 |
| CC1=C=C2[C@@H]3O[C@@H](N)[C@]23CO1 | 62.6 |